Loss of acetylene, calculated barrier and reaction energy (gas phase, electronic energies; products apart; closed-shell steps only; machine-learned potential, ±0.02 eV)

barrier, reaction energy in eV
C#C[SiH](C)CC>>C#C.C/C=[SiH]/C  4.23  2.69
C=C[C@H]1CCOC[C@@H]1[C@H](C)O>>C#C.C[C@H](O)[C@@H]1CCCOC1  5.29  1.65
C#C[SiH](C)CC>>C#C.C[SiH]1CC1  4.16  2.23
C=CP(O)C#CC>>C#C.CC=C=PO  2.72  1.77
C=CO/C=C\NC>>C#C.CNCC=O  2.74  1.20
C#C[SiH](C)CC>>C#C.C=[SiH]CC  4.20  2.74